Computed reactions and their energies (electronic energies, gas phase; machine-learned potential, ±0.7 kcal/mol)

reactant: CC1=C=C[C@@H]2CC[C@@]1(N)N2
product: CC#C/C=C\CCC(=N)N
reaction energy: -20.0 kcal/mol

reactant: CC1=C=C[C@@H]2CC[C@@]1(N)N2
product: CC#CCC1CCC(N)=N1
reaction energy: -34.1 kcal/mol

reactant: CC1=C=C[C@@H]2CC[C@@]1(N)N2
product: CC1=C=CC(N)CCC1=N
reaction energy: -14.0 kcal/mol